Calculated reactions, lowest barriers found (gas phase, no zero-point energy; reactants and products apart; closed-shell steps only; from a machine-learned potential)

reaction, barrier, reaction energy (kcal/mol)
C/C=C(/C)N(O)CCC>>CCC/N=C(\C)C(C)O  46.0 ± 2.1  -41.1 ± 0.6
C/C=C(/C)N(O)CCC>>C=CC.CC/C(C)=N\O  61.1 ± 0.7  5.0 ± 0.7
C/C=C(/C)N(O)CCC>>C=C/C(C)=N/O.CCC  65.1 ± 2.1  2.9 ± 0.7
CCPCN(S)CC>>CCPC[NH+]([S-])CC  49.1 ± 0.6  7.2 ± 0.6
CCPCN(S)CC>>C=PCC.CCNS  52.0 ± 0.6  17.9 ± 0.6
CCPCN(S)CC>>C=C.CCN(S)CP  74.4 ± 0.6  29.6 ± 0.6
CC[C@@](N)(O)[C@@H](C)SN>>CCC(=O)C(C)SN.N  38.8 ± 0.6  5.5 ± 0.6
CC[C@@](N)(O)[C@@H](C)SN>>CCC(=N)C(C)SN.O  52.4 ± 0.6  10.5 ± 0.6
CC[C@@](N)(O)[C@@H](C)SN>>CC.CC(SN)C(N)=O  79.8 ± 0.6  -4.6 ± 0.6
N#C[C@@H]1BC[C@H](N)OC1>>NC1CBN=C=CCO1  28.0 ± 0.6  11.5 ± 0.6
N#C[C@@H]1BC[C@H](N)OC1>>N.N#CC1BC=COC1  46.5 ± 0.7  8.6 ± 0.6
N#C[C@@H]1BC[C@H](N)OC1>>N#CC(BCC=N)CO  54.7 ± 0.6  13.7 ± 0.6
N#C[C@@H]1BC[C@H](N)OC1>>CBC(C#N)COC=N  55.2 ± 0.6  6.5 ± 0.6
N#C[C@@H]1BC[C@H](N)OC1>>N=C=C1BCC(N)OC1  75.2 ± 0.6  12.2 ± 0.6
N#C[C@@H]1BC[C@H](N)OC1>>NC1C[B-]23[NH+]=C2C3CO1  78.4 ± 0.7  32.3 ± 0.7
C=C(P)CCO.NNSC(F)=S>>CC(P)(CCO)N(N)SC(F)=S  50.1 ± 0.8  -14.7 ± 0.8
C=C(P)CCO.NNSC(F)=S>>NN(CC(P)CCO)SC(F)=S  57.6 ± 0.8  -15.9 ± 0.8
C=C(P)CCO.NNSC(F)=S>>CC(P)(CCO)NNSC(F)=S  66.8 ± 0.8  -12.2 ± 0.8
C=C(P)CCO.NNSC(F)=S>>C=C(P)CCOSC(F)SNN  69.6 ± 0.8  7.8 ± 0.8
C1=CNC1.CC(F)CN>>C[C@@H](F)CN[C@@H]1CCN1  50.1 ± 0.6  -26.2 ± 0.6
C1=CNNCN1.C=COOC#N>>C=COOC(=N)N1C=CNNC1  37.3 ± 0.9  -34.2 ± 0.9
O=C1CC=CS1.O=c1o[nH]cc1F>>O=C1CC[C@@H]([C@]2(F)C=NOC2=O)S1  25.1 ± 0.9  -29.7 ± 0.9
O=C1CC=CS1.O=c1o[nH]cc1F>>O=c1on(C2(O)CC=CS2)cc1F  33.5 ± 0.9  -4.7 ± 0.9
O=C1CC=CS1.O=c1o[nH]cc1F>>O=C1ON[C@@H](Oc2cccs2)[C@@H]1F  34.0 ± 0.9  -6.1 ± 0.9
O=C1CC=CS1.O=c1o[nH]cc1F>>O=C1ONCC1(F)Oc1cccs1  37.8 ± 0.9  -10.2 ± 0.9
O=C1CC=CS1.O=c1o[nH]cc1F>>O=C1C=C[C@@H]([C@]2(F)CNOC2=O)S1  37.9 ± 0.9  -24.2 ± 0.9
O=C1CC=CS1.O=c1o[nH]cc1F>>O=C1C=C[C@@H]([C@@]2(O)ONC=C2F)S1  38.5 ± 0.9  -1.6 ± 0.9
N[C@@H]1N[C@@H]1CS.[O-]C1=C=CN=[N+]=C1F>>N[C@@H]1N[C@@H]1CS.O=C1C=C=NN=C1F  20.7 ± 1.0  -9.4 ± 1.0
CCOC/N=C(/C)C(C)Cl>>C=N[C@@H](C)[C@H](C)Cl.CC=O  47.3 ± 0.7  7.0 ± 0.7
CCOC/N=C(/C)C(C)Cl>>C/C=C(C)/N=C/OCC.Cl  48.6 ± 0.7  4.0 ± 0.7
CCOC/N=C(/C)C(C)Cl>>C=N/C(C)=C(\C)Cl.CCO  65.5 ± 0.7  18.0 ± 0.7
CCOC/N=C(/C)C(C)Cl>>C.CCO/C=N\C(C)=C\Cl  80.9 ± 0.7  14.3 ± 0.7
C[C@@H]1OC(=N)SN[C@H]1N>>C[C@@H]1OC(=N)N[C@@H]1NS  50.7 ± 0.6  -5.6 ± 0.6
C[C@@H]1OC(=N)SN[C@H]1N>>CC1C=NSC(=N)O1.N  52.0 ± 0.6  12.7 ± 0.6
C[C@@H]1OC(=N)SN[C@H]1N>>CC(C=N)OC(=N)SN  59.4 ± 0.6  7.1 ± 0.6
C[C@@H]1OC(=N)SN[C@H]1N>>C[C@H](O)[C@H](N)NSC#N  61.9 ± 0.6  4.3 ± 0.6
C[C@@H]1OC(=N)SN[C@H]1N>>C/C=C(\N)NSC(N)=O  66.4 ± 0.6  -12.9 ± 0.6
C[C@@H]1OC(=N)SN[C@H]1N>>C[C@H](OC#N)[C@H](N)NS  69.3 ± 0.6  17.8 ± 0.6
C[C@@H]1OC(=N)SN[C@H]1N>>C[C@@H]1O[C@@]2(N)N[C@@H]1NS2  76.0 ± 0.6  1.8 ± 0.6
CC1(Cl)NOC12CC2>>CC1=NOC12CC2.Cl  29.2 ± 0.6  6.7 ± 0.6